Computed reactions, easiest found (electronic energies, gas phase; products apart)

{"reactant": "CSC(F)(C=N)OCN", "reactions_kcal_mol": [{"product": "C=N.CSC(O)(F)C=N", "barrier": 41.3, "reaction_energy": 15.7, "error": 0.7}, {"product": "C=S.N/C=C(/F)OCN", "barrier": 41.8, "reaction_energy": 35.5, "error": 0.6}, {"product": "C=S.N/C=C(\\F)OCN", "barrier": 44.5, "reaction_energy": 31.6, "error": 0.7}, {"product": "CSC(=C=N)OCN.F", "barrier": 48.3, "reaction_energy": 32.5, "error": 0.7, "type": "loss of hydrogen fluoride"}, {"product": "CS[C@@]1(F)OCN[C@@H]1N", "barrier": 51.7, "reaction_energy": -12.3, "error": 0.6}, {"product": "CS/C(F)=C\\N.NC=O", "barrier": 59.1, "reaction_energy": 2.3, "error": 0.7}, {"product": "CF.N=CC(=S)OCN", "barrier": 85.8, "reaction_energy": 15.9, "error": 0.6, "type": "loss of fluoromethane"}]}

{"reactant": "CN(C(=C=NF)CN)N(O)P", "reactions_kcal_mol": [{"product": "C/[N+](=C(/C=N\\F)CN)N([O-])P", "barrier": 34.5, "reaction_energy": 3.6, "error": 0.8, "type": "[1,5] hydrogen shift"}, {"product": "CN(N=P)C(=C=NF)CN.O", "barrier": 35.7, "reaction_energy": -28.3, "error": 0.8, "type": "loss of water"}, {"product": "C/N=C(CN)/C(NF)=[N+](/[O-])P", "barrier": 37.6, "reaction_energy": -28.9, "error": 0.8}, {"product": "C/N=C(\\C=N\\F)CN.O=NP", "barrier": 42.0, "reaction_energy": -5.1, "error": 2.1}, {"product": "CNC(=C=NF)CN.O=NP", "barrier": 45.6, "reaction_energy": 7.2, "error": 2.1}]}